Isomers by computed energy, kcal/mol (electronic energies, gas phase; best shapes found)

isomer,energy
CC1=CCC=C(CO)P1#[N+][S-],0.0
CC12CCC=C(CO1)P2#[N+][S-],25.2 ± 2.1
C=CC(COC(=C)C)=P#[N+][S-],29.3 ± 2.1

isomer,energy
CCSC1=CSC1=O,0.0
CCSC(=C=O)C=S,0.9 ± 0.6
CCS/C=C1\SC1=O,10.7 ± 0.6

isomer,energy
N#CCC(Cl)CCl,0.0
N#CCCC(Cl)Cl,1.6 ± 0.5
N=C=CCC(Cl)Cl,27.9 ± 0.5
N=C1CC1C(Cl)Cl,41.3 ± 0.5

isomer,energy
N#C/C([O-])=C1/CC=[NH+]C1,0.0
N#CC(=O)[C@@]12CN[C@@H]1C2,1.1 ± 0.7
C=[NH+]C1C/C1=C(/[O-])C#N,39.4 ± 0.7